Addition, calculated (gas phase, electronic energies; relative to separate molecules; closed-shell steps only; machine-learned potential)

reaction energy, barrier in kcal/mol
- N=C=C(S)C=O.OC(P)=C=CS → N=C(/C(S)=C/[O-])/C(C=[SH+])=C(/O)P: -17.7 ± 2.2, 14.2 ± 0.8
- N=C1SCC1=O.NC(S)CCF → N=C1SC[C@]1(O)N[C@@H](S)CCF: -12.6 ± 0.8, 27.7 ± 0.9
- C=CC(F)(S)Cl.O=C1NCOS1 → C=C[C@](F)(Cl)S[C@]1(O)NCOS1: 3.7 ± 0.8, 28.3 ± 0.8
- CB(S)C=O.C[C@H]1N=N[C@H]1Cl → CB(S)[C@@H](O)N1N=C(C)[C@@H]1Cl: -24.3 ± 0.8, 28.4 ± 0.8
- CC(C)=CNN.N#CC(=S)CN → CC(C)(/C=N/N)/N=C/C(=S)CN: -17.3 ± 0.8, 31.5 ± 0.9
- C#C[SiH2]N.C=C1PC1CC → C=C(CC1=[PH]=C1CC)[SiH2]N: -27.9 ± 0.7, 32.6 ± 0.7
- C=C=C1CP1.O/C=N/[SiH3] → C#C[C@]1([C@@H](O)N[SiH3])CP1: -18.3 ± 0.6, 33.1 ± 0.6
- CN1PC1O.O=CCSCF → CN1[C@H](O)P1[C@H](O)CSCF: -15.1 ± 0.8, 39.2 ± 0.8
- OP1CCCN1.SC=C1COC1 → OP1CCCN1C1(CS)COC1: -22.6 ± 0.8, 49.2 ± 0.8
- CC(C#N)ON.CS/C(C)=N/O → CS/C(C)=N/OC(=N)C(C)ON: -9.2 ± 0.8, 54.9 ± 0.8